Calculated reactions (electronic energies, gas phase; from a machine-learned potential, ±0.02 eV)

Reactions of CC1=C2[C-](SS)[NH+]12

| product | barrier (eV) | kind |
|---|---|---|
| CC(=N)C#CSS | 0.29 |  |
| CC#CC(=N)SS | 0.75 |  |